Computed reactant, transition state and product (gas phase, no zero-point energy; ±0.6 kcal/mol)

C=CN/C(O)=C(/C)F → C/C=[NH+]\C([O-])=C(\C)F ([1,5] hydrogen shift)

Start (Å)
C 0.449 -2.054 1.468
C -0.347 -2.136 0.401
N -0.870 -1.061 -0.338
C -0.424 0.243 -0.098
O -0.743 0.768 1.123
C 0.242 0.978 -0.989
C 0.626 2.403 -0.904
F 0.611 0.362 -2.144
H 0.743 -2.959 1.973
H 0.806 -1.110 1.850
H -0.696 -3.094 0.041
H -0.971 -1.260 -1.320
H -1.545 0.325 1.415
H 0.190 2.968 -1.729
H 1.709 2.511 -0.957
H 0.278 2.820 0.037

Saddle point (Å), 26.6 kcal/mol above the start
C -0.104 -1.964 1.579
C -0.269 -2.143 0.186
N -0.098 -1.115 -0.622
C -0.178 0.243 -0.130
O -0.757 0.411 1.016
C 0.280 1.195 -0.966
C 0.236 2.657 -0.767
F 0.730 0.790 -2.192
H -0.425 -2.788 2.200
H 0.860 -1.552 1.868
H -0.639 -3.056 -0.266
H -0.179 -1.235 -1.620
H -0.652 -0.783 1.592
H -0.464 3.131 -1.456
H 1.221 3.096 -0.930
H -0.083 2.859 0.252

Product (Å), 12.1 kcal/mol from the start
C -0.169 -2.079 1.788
C 0.134 -2.010 0.339
N 0.155 -0.944 -0.396
C -0.087 0.439 -0.019
O -0.357 0.727 1.164
C 0.038 1.259 -1.117
C -0.119 2.723 -1.135
F 0.343 0.697 -2.339
H -1.009 -2.760 1.936
H 0.686 -2.519 2.305
H 0.362 -2.927 -0.189
H 0.375 -1.058 -1.379
H -0.393 -1.097 2.186
H -0.949 3.027 -1.776
H 0.785 3.211 -1.502
H -0.316 3.054 -0.119

Bond lengths, start to saddle to product (Å; atoms in order): O5-H13 0.96, 1.33, 2.09; C1-H13 3.10, 1.30, 1.08